Calculated reaction energies (electronic energies, gas phase; ±3 kJ/mol)

{
 "reactant": "CC[C@@]1(F)C[C@]1(C)OC",
 "reactions_kj_mol": [
  {
   "product": "C=C(CC)C(C)(F)OC",
   "reaction_energy": -70
  }
 ]
}